Calculated reaction path (gas phase, no zero-point energy; ±1.7 kJ/mol)

C=CC[C@@H]1[C@H]2[C@@H](C(=C)C)[C@@H]12 → C=CCC1C=C(C(=C)C)C1

24
reactant, positions in Å
C -0.84 0.09 0.53
C -0.19 1.34 1.02
C -0.74 1.30 -0.37
C -0.20 -0.03 -0.81
C 1.27 1.41 1.31
C 1.69 0.76 2.60
C 2.13 1.99 0.48
C -0.95 -0.78 -1.89
C -0.81 -2.27 -1.72
C -1.84 -3.10 -1.55
H -1.75 -0.39 0.87
H -0.80 1.89 1.73
H -1.56 1.85 -0.79
H 0.88 -0.14 -0.85
H 2.76 0.89 2.78
H 1.46 -0.30 2.58
H 1.14 1.19 3.44
H 3.19 2.04 0.71
H 1.79 2.44 -0.44
H -2.01 -0.51 -1.86
H -0.56 -0.49 -2.87
H 0.20 -2.66 -1.71
H -1.68 -4.16 -1.41
H -2.86 -2.74 -1.54

24
transition state, 268 kJ/mol above the reactant
C 0.37 -0.65 0.14
C 0.60 0.72 0.47
C 0.20 1.19 -0.94
C -0.10 -0.26 -1.26
C 1.41 1.34 1.54
C 0.69 1.71 2.80
C 2.73 1.52 1.37
C -1.47 -0.67 -1.77
C -1.54 -2.14 -2.05
C -2.17 -3.02 -1.28
H 0.95 -1.51 0.43
H -0.50 1.10 0.43
H -0.42 2.06 -1.17
H 0.71 -0.60 -1.92
H 1.38 2.11 3.55
H 0.18 0.84 3.23
H -0.07 2.46 2.60
H 3.34 1.94 2.15
H 3.21 1.24 0.44
H -2.21 -0.40 -1.01
H -1.69 -0.10 -2.67
H -1.00 -2.48 -2.93
H -2.16 -4.07 -1.51
H -2.70 -2.70 -0.39

24
product, -80 kJ/mol relative to the reactant
C 0.72 -0.50 -0.24
C 0.67 0.71 0.35
C -0.34 1.26 -0.64
C -0.27 -0.14 -1.33
C 1.32 1.33 1.50
C 0.60 2.49 2.12
C 2.49 0.88 1.96
C -1.57 -0.93 -1.35
C -1.35 -2.34 -1.81
C -1.47 -3.41 -1.02
H 1.24 -1.42 -0.01
H -1.32 1.49 -0.22
H -0.00 2.10 -1.25
H 0.17 -0.10 -2.33
H 1.16 2.90 2.96
H -0.39 2.20 2.47
H 0.45 3.29 1.39
H 2.96 1.33 2.83
H 3.01 0.07 1.48
H -2.01 -0.93 -0.35
H -2.28 -0.43 -2.02
H -1.03 -2.47 -2.84
H -1.27 -4.41 -1.39
H -1.78 -3.32 0.01

Changing bonds at start, saddle and product (Å; atoms numbered as listed): C1–C3 1.51, 2.14, 2.10; C2–H12 1.09, 1.17, 2.22; C3–H12 2.18, 1.54, 1.09